Easiest reactions found, calculated (electronic energies, gas phase; reactants and products apart; closed-shell steps only; from a machine-learned potential)

Start: C=C(N)[C@H]1CC[SiH2][C@H]1Cl

| product | barrier (eV) | reaction energy (eV) |
|---|---|---|
| CC(=N)[C@H]1CC[SiH2][C@H]1Cl | 2.72 ± 0.03 | -0.18 ± 0.03 |
| C=C([NH3+])[C-]1CC[SiH2]C1Cl | 3.03 ± 0.03 | 2.42 ± 0.03 |
| C=C(N)C1C=[SiH]CC1.Cl | 3.18 ± 0.09 | 1.68 ± 0.03 |
| [CH-]=C([NH3+])[C@H]1CC[SiH2][C@H]1Cl | 3.34 ± 0.03 | 3.12 ± 0.03 |

Start: CO[Si](C)(C)CC(C)P

| product | barrier (eV) | reaction energy (eV) |
|---|---|---|
| C/C=C/[Si](C)(C)OC.P | 2.91 ± 0.03 | 0.95 ± 0.03 |
| CO[Si](C)(C)PC(C)C | 3.71 ± 0.03 | -0.28 ± 0.03 |
| CC=P.CO[Si](C)(C)C | 3.77 ± 0.09 | 0.83 ± 0.03 |
| C.CO[Si](C)(C)CC=P | 3.85 ± 0.09 | 0.72 ± 0.03 |
| C.C=C(C)P.C[Si](C)=O | 3.87 ± 0.03 | 1.96 ± 0.03 |
| C.CO/[Si](C)=C\C(C)P | 4.04 ± 0.03 | 2.25 ± 0.03 |
| C.CC1C[Si](C)(C)OP1 | 4.33 ± 0.03 | -0.99 ± 0.03 |
| CC(P)CO[Si](C)(C)C | 4.77 ± 0.10 | -0.26 ± 0.03 |
| CCPC[Si](C)(C)OC | 4.89 ± 0.09 | -0.26 ± 0.03 |

Start: N=C/C(F)=C1\CS1

| product | barrier (eV) | reaction energy (eV) |
|---|---|---|
| CC(=S)C(F)=C=N | 2.12 ± 0.02 | 0.06 ± 0.02 |

Start: C[C@@](F)(C=O)[C@@](C)(F)N=C=S

| product | barrier (eV) | reaction energy (eV) |
|---|---|---|
| C/C(F)=N/C(=S)O/C=C(\C)F | 2.21 ± 0.03 | 0.77 ± 0.03 |
| C/C(F)=C/OC(=S)/N=C(\C)F | 2.33 ± 0.03 | 0.73 ± 0.03 |
| C/C(F)=N\C=S.C=C(F)C=O | 3.07 ± 0.03 | 1.62 ± 0.03 |

Start: CCC1(F)C=C(N)P1

| product | barrier (eV) | reaction energy (eV) |
|---|---|---|
| CC/C(F)=C\C(N)=P | 1.12 ± 0.02 | 0.01 ± 0.02 |
| CC[C@]1(F)P[C@H]1[C]N | 2.18 ± 0.02 | 1.63 ± 0.02 |
| CCC1(F)CC(N)=P1 | 2.86 ± 0.02 | -0.31 ± 0.02 |
| C=C.NC1C=C(F)P1 | 3.26 ± 0.02 | 1.63 ± 0.02 |
| CC[C@]1(F)[C@H]2C(=N)[PH2]21 | 3.64 ± 0.02 | 1.91 ± 0.02 |
| CCC(F)(P)C=C=N | 3.79 ± 0.03 | 0.62 ± 0.02 |

Start: SC1=CNO1

| product | barrier (eV) | reaction energy (eV) |
|---|---|---|
| N=CC(=O)S | 0.70 ± 0.02 | -2.94 ± 0.02 |
| [O-]/[NH+]=C\C=S | 2.03 ± 0.02 | -0.85 ± 0.02 |
| [SH+]=C1C[N-]O1 | 2.03 ± 0.02 | 1.17 ± 0.02 |
| ONC=C=S | 2.25 ± 0.02 | -0.22 ± 0.02 |

Start: C=CP[C@H](F)[C@@H](C)CCC

| product | barrier (eV) | reaction energy (eV) |
|---|---|---|
| C=C/P=C\C(C)CCC.F | 2.40 ± 0.03 | 0.35 ± 0.03 |
| C/C=P/[C@H](F)[C@@H](C)CCC | 2.62 ± 0.03 | -0.07 ± 0.03 |

Start: CC[C@H]1OC[C@]1(F)S

| product | barrier (eV) | reaction energy (eV) |
|---|---|---|
| CCC1OCC1=S.F | 2.01 ± 0.02 | 0.43 ± 0.02 |
| CCCOCC(F)=S | 3.00 ± 0.02 | -0.17 ± 0.02 |
| CCC(OC)C(F)=S | 3.09 ± 0.02 | -0.24 ± 0.02 |

Start: S=c1ocn[nH]oo1

| product | barrier (eV) | reaction energy (eV) |
|---|---|---|
| O=[NH+]/N=C\OC([O-])=S | 0.03 ± 0.02 | -1.21 ± 0.09 |
| N=NC1OOC(=S)O1 | 1.58 ± 0.09 | -1.30 ± 0.02 |

Start: C[C@]1(O)CC[C@H](F)O1

| product | barrier (eV) | reaction energy (eV) |
|---|---|---|
| CC(=O)CCC(O)F | 1.91 ± 0.02 | 0.12 ± 0.02 |
| C=C(O)CCC(O)F | 2.80 ± 0.02 | 0.76 ± 0.02 |
| C=C1CCC(F)O1.O | 2.94 ± 0.02 | 0.91 ± 0.02 |
| CC1=CCC(F)O1.O | 3.00 ± 0.02 | 0.84 ± 0.02 |
| C/C(O)=C/CC(O)F | 3.40 ± 0.02 | 0.55 ± 0.03 |
| CCC(F)OC(C)=O | 3.69 ± 0.02 | -0.15 ± 0.02 |
| C.O=C1CCC(F)O1 | 3.78 ± 0.03 | 0.10 ± 0.02 |
| CC(O)(O)C/C=C/F | 3.91 ± 0.02 | 0.81 ± 0.02 |

Start: CCC(Br)C=N

| product | barrier (eV) | reaction energy (eV) |
|---|---|---|
| Br.C/C=C\C=N | 2.47 ± 0.02 | 0.80 ± 0.02 |
| C=C.N/C=C\Br | 2.85 ± 0.02 | 1.21 ± 0.02 |
| CC(Br)CC=N | 3.05 ± 0.02 | -0.04 ± 0.02 |
| Br.CCC=C=N | 3.13 ± 0.09 | 1.16 ± 0.02 |
| C=CC(Br)CN | 3.52 ± 0.02 | 0.27 ± 0.02 |
| N[C@H]1CC[C@H]1Br | 4.24 ± 0.02 | 0.31 ± 0.02 |
| C#N.CCCBr | 4.37 ± 0.02 | 0.39 ± 0.02 |

Start: C1NNCO1.C=C(N)BOC

| product | barrier (eV) | reaction energy (eV) |
|---|---|---|
| COBC(N)CN1COCN1 | 2.13 ± 0.03 | -0.35 ± 0.03 |